Lowest calculated barriers found (electronic energies, gas phase; reactants and products apart; machine-learned potential)

Start: C=C1NC1=C.CC1=C(O)SC1

| product | barrier (kcal/mol) | reaction energy (kcal/mol) | kind |
|---|---|---|---|
| C=C1N[C@@]1(C)[C@]1(C)CSC1=O | 13 ± 1 | -61 ± 1 | addition |
| C=C1N[C@@]1(C)[C@@]1(C)CSC1=O | 16 ± 1 | -62 ± 1 | addition |
| C=C1NC1=C.CC1CSC1=O | 21 ± 1 | -23 ± 1 | hydrogen shift, carried by another molecule |
| C=C1CS[C@]1(O)[C@]1(C)NC1=C | 29 ± 1 | -37 ± 1 | addition |
| C=C1N=C1C[C@@]1(C)CS[C@@H]1O | 31 ± 1 | -32 ± 1 | addition |
| C=C1N[C@@]1(C)[C@]1(O)SC=C1C | 34 ± 1 | -35 ± 1 | addition |

---

Start: C=C(S)OCN.C=CCON=S

| product | barrier (kcal/mol) | reaction energy (kcal/mol) | kind |
|---|---|---|---|
| C=CCONSCC(=S)OCN | 7 ± 1 | -31 ± 1 | addition |
| C=CCON(S)SC(=C)OCN | 37 ± 2 | -6 ± 1 | addition |
| C=C(S)OCNC(C)CON=S | 56 ± 1 | -18 ± 1 | addition |

---

Start: CC1=C(N)CON=C1

| product | barrier (kcal/mol) | reaction energy (kcal/mol) | kind |
|---|---|---|---|
| C=C(N)/C(C)=C\N=O | 36 ± 1 | 25 ± 1 | ring opening |
| CC1=CNOC=C1N | 50 ± 1 | 16 ± 1 | [1,5] hydrogen shift |
| CC1=C(N)CON[C]1 | 71 ± 1 | 33 ± 1 | [1,2] hydrogen shift |
| CC1=CN2O[C@@H]2[C@H]1N | 73 ± 1 | 19 ± 1 |  |
| CC1=CNOCC1=N | 75 ± 1 | 7 ± 1 | [1,5] hydrogen shift |

---

Start: C=C(C)[C@@](C)(CC)[C@@H](N)Cl

| product | barrier (kcal/mol) | reaction energy (kcal/mol) | kind |
|---|---|---|---|
| C=C(C)C(C)(C=N)CC.Cl | 24 ± 1 | 16 ± 1 | loss of hydrogen chloride |
| C=C(CC)C(N)Cl.C=CC | 113 ± 1 | 25 ± 1 | loss of propene |

---

Start: CC/C(N)=N/C(=N)N(C)C

| product | barrier (kcal/mol) | reaction energy (kcal/mol) | kind |
|---|---|---|---|
| CC/C(N)=N/C#N.CNC | 55 ± 1 | 20 ± 1 | loss of dimethylamine |
| CC.CN(C)C(=N)N=C=N | 101 ± 1 | 31 ± 1 | loss of ethane |

---

Start: CC1(F)CONC2=C1OC2

| product | barrier (kcal/mol) | reaction energy (kcal/mol) | kind |
|---|---|---|---|
| C/C(F)=C1\OCC1=N.C=O | 17 ± 1 | -21 ± 1 | retro-[4+2] cycloaddition |
| C/C(F)=C1/OCC1=N.C=O | 17 ± 1 | -21 ± 1 | retro-[4+2] cycloaddition |
| C=C1NOCC(C)(F)C1=O | 26 ± 1 | -36 ± 1 | ring opening |
| C=C1CONC2=C1OC2.F | 56 ± 1 | 14 ± 1 | loss of hydrogen fluoride |

---

Start: O=C(F)C1C=N1.OC1COP1

| product | barrier (kcal/mol) | reaction energy (kcal/mol) | kind |
|---|---|---|---|
| O=C(F)[C@@H]1CN1P1OC[C@H]1O | 25 ± 1 | -41 ± 1 | addition |

---

Start: NC1([O-])C=CC(=O)C=C1c1ccc(F)cc1

| product | barrier (kcal/mol) | reaction energy (kcal/mol) | kind |
|---|---|---|---|
| NC1(c2ccc(F)cc2)C=C([O-])C=CC1=O | 19 ± 1 | -3 ± 1 | [1,2] shift of a group |